Lowest calculated barriers found (electronic energies, gas phase; reactants and products apart; closed-shell steps only; machine-learned potential)

C=C(CC[SiH3])P(C)N
→ CP(N)C1CC[SiH2]C1: Ea = 58 ± 1 kcal/mol   ΔE = -22 ± 1 kcal/mol
→ C=C(CC)P(C)N[SiH3]: Ea = 58 ± 1 kcal/mol   ΔE = -15 ± 1 kcal/mol
→ C=C(C)P(C)N.C=[SiH2]: Ea = 61 ± 1 kcal/mol   ΔE = +41 ± 1 kcal/mol
→ CP1NC1(C)CC[SiH3]: Ea = 72 ± 1 kcal/mol   ΔE = +9 ± 1 kcal/mol
→ C.C=C1CC[SiH2]P1N: Ea = 78 ± 1 kcal/mol   ΔE = -1 ± 1 kcal/mol  (loss of methane)
→ C=CCC[SiH3].CP=N: Ea = 82 ± 1 kcal/mol   ΔE = +33 ± 1 kcal/mol

* * *

CB(O)CN(C)/N=C(/C)N
→ CB(O)C[NH+](C)/N=C(/C)[NH-]: Ea = 15 ± 1 kcal/mol   ΔE = +12 ± 1 kcal/mol  ([1,4] hydrogen shift)

* * *

COC(=O)CP.CP1OCCS1
→ COC(C)(CP)OP1OCCS1: Ea = 68 ± 1 kcal/mol   ΔE = -11 ± 1 kcal/mol
→ COC(O)(CP)CP1OCCS1: Ea = 75 ± 1 kcal/mol   ΔE = +6 ± 1 kcal/mol  (addition)
→ C.COC(=O)C(P)P1OCCS1: Ea = 80 ± 1 kcal/mol   ΔE = -2 ± 1 kcal/mol
→ CC(=O)CP.COP1OCCS1: Ea = 86 ± 1 kcal/mol   ΔE = -4 ± 1 kcal/mol

* * *

C[C@]1(CBr)C[C@@H](S)[C@@H]1O
→ Br.C=C(C)CC(S)C=O: Ea = 38 ± 1 kcal/mol   ΔE = +13 ± 1 kcal/mol  (loss of hydrogen bromide)
→ CC(CO)(CBr)CC=S: Ea = 68 ± 1 kcal/mol   ΔE = 0 ± 1 kcal/mol
→ CC(C)(CBr)C(O)C=S: Ea = 69 ± 1 kcal/mol   ΔE = -1 ± 1 kcal/mol
→ C[C@H](CBr)C[C@@H](S)C=O: Ea = 78 ± 1 kcal/mol   ΔE = -8 ± 1 kcal/mol
→ CC(C=O)(CBr)CCS: Ea = 79 ± 1 kcal/mol   ΔE = -6 ± 1 kcal/mol
→ C[C@]1(CBr)C=C[C@@H]1O.S: Ea = 80 ± 2 kcal/mol   ΔE = +28 ± 1 kcal/mol  (loss of hydrogen sulfide)

* * *

C=CC/C(=C\O)OC(=C)C
→ C=C(C)O[C@]1(C=O)C[C@H]1C: Ea = 28 ± 1 kcal/mol   ΔE = -7 ± 1 kcal/mol
→ C=C(C)OC1=COC(C)C1: Ea = 51 ± 1 kcal/mol   ΔE = -11 ± 1 kcal/mol
→ C=C1CCCC/C(=C\O)O1: Ea = 52 ± 1 kcal/mol   ΔE = -17 ± 1 kcal/mol
→ C=CC=C=CO.CC(C)=O: Ea = 56 ± 1 kcal/mol   ΔE = +14 ± 1 kcal/mol  (loss of acetone)

* * *

CON1[C@@H](N)[C@H]1N
→ CONC(N)C=N: Ea = 39 ± 1 kcal/mol   ΔE = -11 ± 1 kcal/mol

* * *

C=C(C)C1(C)CNN1
→ C=C(C)C(C)=N.C=N: Ea = 56 ± 2 kcal/mol   ΔE = -15 ± 1 kcal/mol  (retro-[2+2] cycloaddition)

* * *

CN1SCO[C@]2(O)C[C@]12F
→ CN1SCOC(=O)C1(C)F: Ea = 43 ± 1 kcal/mol   ΔE = -34 ± 1 kcal/mol
→ CN1[C]CC(=O)OCS1.F: Ea = 44 ± 1 kcal/mol   ΔE = +10 ± 1 kcal/mol  (loss of hydrogen fluoride)
→ CN(SCO)C1(F)CC1=O: Ea = 52 ± 1 kcal/mol   ΔE = +14 ± 1 kcal/mol
→ CN[C@@]1(F)C[C@@]1(O)OC=S: Ea = 63 ± 1 kcal/mol   ΔE = -8 ± 1 kcal/mol
→ CN1SCOC2(O)C=C12.F: Ea = 68 ± 1 kcal/mol   ΔE = +33 ± 1 kcal/mol  (loss of hydrogen fluoride)
→ CNSCOC1(O)C=C1F: Ea = 71 ± 1 kcal/mol   ΔE = +38 ± 1 kcal/mol

* * *

C/C(=C/O)NC(N)O
→ C/C(=C/[O-])NC=[NH2+].O: Ea = 24 ± 1 kcal/mol   ΔE = +22 ± 1 kcal/mol  (loss of water)
→ C/C(=C/O)NC=O.N: Ea = 40 ± 1 kcal/mol   ΔE = -5 ± 1 kcal/mol  (loss of ammonia)
→ CC(=N)CO.N=CO: Ea = 48 ± 1 kcal/mol   ΔE = +8 ± 1 kcal/mol

* * *

C=C(CC)C[SiH](C)N
→ C=C(C)CC.C[Si-]=[NH2+]: Ea = 52 ± 1 kcal/mol   ΔE = +39 ± 1 kcal/mol
→ C=C(C)CC.C[SiH]=N: Ea = 84 ± 1 kcal/mol   ΔE = +51 ± 1 kcal/mol

* * *

C=N[C@]1(O)O[C@H]1Br
→ Br.C=NC(=O)C=O: Ea = 14 ± 1 kcal/mol   ΔE = -6 ± 1 kcal/mol  (loss of hydrogen bromide)
→ OC1=NCOC1Br: Ea = 23 ± 1 kcal/mol   ΔE = -33 ± 1 kcal/mol  ([1,3] shift of a group)
→ OC1=NCC(Br)O1: Ea = 48 ± 1 kcal/mol   ΔE = -38 ± 1 kcal/mol  ([1,3] shift of a group)

* * *

NC1=C(S)C1
→ C=C(N)C=S: Ea = 40 ± 1 kcal/mol   ΔE = -37 ± 1 kcal/mol
→ CC(N)=C=S: Ea = 52 ± 1 kcal/mol   ΔE = -25 ± 1 kcal/mol
→ NC1=CC1=S.[H][H]: Ea = 55 ± 1 kcal/mol   ΔE = +15 ± 1 kcal/mol  (loss of hydrogen)
→ N=C1CC1=S.[H][H]: Ea = 61 ± 1 kcal/mol   ΔE = +33 ± 1 kcal/mol  (loss of hydrogen)
→ CC(S)=C=N: Ea = 74 ± 1 kcal/mol   ΔE = -24 ± 1 kcal/mol
→ N=C1C=C1S.[H][H]: Ea = 76 ± 1 kcal/mol   ΔE = +30 ± 1 kcal/mol  (loss of hydrogen)